Computed reactions, easiest found (electronic energies, gas phase; products apart; closed-shell steps only)

# CNC(=O)CC(C)(C)C
1. C/N=C(/O)CC(C)(C)C; ΔE 13.3 ± 0.6 kcal/mol, barrier 44.8 ± 0.6 kcal/mol  ([1,3] hydrogen shift)
2. C=C(C)C.C=C(O)NC; ΔE 46.7 ± 0.6 kcal/mol, barrier 70.4 ± 0.7 kcal/mol
3. C[NH2+]/C([O-])=C/C(C)(C)C; ΔE 43.3 ± 0.7 kcal/mol, barrier 73.7 ± 0.6 kcal/mol  ([1,3] hydrogen shift)
4. CC(C)(C)C.CN=C=O; ΔE 17.3 ± 0.6 kcal/mol, barrier 87.8 ± 0.7 kcal/mol
5. C=N.CC(C)(C)C[C]O; ΔE 92.0 ± 0.6 kcal/mol, barrier 106.1 ± 0.6 kcal/mol
# O=C(CCO)NCO
1. C=O.N=C(O)CCO; ΔE 32.8 ± 0.6 kcal/mol, barrier 32.8 ± 0.6 kcal/mol  (loss of formaldehyde)
2. C=C(O)NCO.C=O; ΔE 47.0 ± 0.6 kcal/mol, barrier 46.5 ± 0.6 kcal/mol  (loss of formaldehyde)
3. OCC/C(O)=N\CO; ΔE 17.0 ± 0.6 kcal/mol, barrier 48.2 ± 0.6 kcal/mol  ([1,3] hydrogen shift)
4. OCNC1(O)CCO1; ΔE 30.8 ± 0.6 kcal/mol, barrier 57.4 ± 0.6 kcal/mol
5. C=NC(=O)CCO.O; ΔE 26.2 ± 0.6 kcal/mol, barrier 59.7 ± 0.6 kcal/mol  (loss of water)
6. OC/C=C(/O)NCO; ΔE 26.2 ± 0.6 kcal/mol, barrier 66.1 ± 0.6 kcal/mol  ([1,3] hydrogen shift)
7. C=CC(=O)NCO.O; ΔE 14.1 ± 0.6 kcal/mol, barrier 68.0 ± 0.6 kcal/mol  (loss of water)
# COP(=O)(OC)OCC(=O)NC[N+](=O)[O-]
1. C=NC(=O)COP(=O)(OC)OC.O=NO; ΔE 29.6 ± 1.1 kcal/mol, barrier 46.4 ± 1.1 kcal/mol
2. C=N.COP(=O)(OC)OCC(=O)ON=O; ΔE 32.6 ± 1.1 kcal/mol, barrier 51.9 ± 1.1 kcal/mol
3. COP(=O)(OC)OCC(=O)N/C=[N+](\[O-])O; ΔE 19.0 ± 1.1 kcal/mol, barrier 67.7 ± 1.1 kcal/mol  ([1,3] hydrogen shift)
4. COP(=O)(OC)OC.O=C=NC[N+](=O)[O-]; ΔE 24.2 ± 1.1 kcal/mol, barrier 100.0 ± 1.1 kcal/mol
# CS(=O)(=O)CNC(=O)CN[N+](=O)[O-]
1. CS(=O)(=O)CNC(=O)C/N=[N+](\[O-])O; ΔE 7.9 ± 0.9 kcal/mol, barrier 40.3 ± 0.9 kcal/mol  ([1,3] hydrogen shift)
2. CS(=O)(=O)CNC(=O)C=N.O=NO; ΔE 1.0 ± 0.9 kcal/mol, barrier 51.0 ± 0.9 kcal/mol
3. C=N.CS(=O)(=O)CNC(=O)ON=O; ΔE 8.1 ± 0.9 kcal/mol, barrier 75.2 ± 0.9 kcal/mol
# COP(=O)(CC(=O)NC[N+](=O)[O-])OC
1. COOP(=O)(CC(=O)NCN=O)OC; ΔE 58.8 ± 1.0 kcal/mol, barrier 111.8 ± 1.0 kcal/mol
# O=C(CCF)NCC(F)(F)F
1. O/C(CCF)=N/CC(F)(F)F; ΔE 13.7 ± 0.8 kcal/mol, barrier 47.9 ± 0.8 kcal/mol  ([1,3] hydrogen shift)
2. C=CC(=O)NCC(F)(F)F.F; ΔE 12.5 ± 0.8 kcal/mol, barrier 60.2 ± 0.8 kcal/mol  (loss of hydrogen fluoride)
3. O/C(=C/CF)NCC(F)(F)F; ΔE 24.6 ± 0.8 kcal/mol, barrier 63.7 ± 0.8 kcal/mol  ([1,3] hydrogen shift)
4. F.O=C(CCF)NC=C(F)F; ΔE 31.8 ± 0.8 kcal/mol, barrier 75.6 ± 0.8 kcal/mol  (loss of hydrogen fluoride)
5. NCC(F)(F)F.O=C=CCF; ΔE 40.3 ± 0.8 kcal/mol, barrier 78.4 ± 0.8 kcal/mol
6. C=CF.O[C]NCC(F)(F)F; ΔE 68.8 ± 0.8 kcal/mol, barrier 86.1 ± 0.8 kcal/mol
7. CCF.O=C=NCC(F)(F)F; ΔE 19.4 ± 0.8 kcal/mol, barrier 87.2 ± 0.8 kcal/mol
# C=CCNC(=O)COS(=O)(=O)O
1. C=CCNC(=O)C[OH+]S(=O)(=O)[O-]; ΔE 15.5 ± 0.8 kcal/mol, barrier 41.4 ± 0.8 kcal/mol  ([1,3] hydrogen shift)
2. C=CCN1C(=O)COS1(=O)(O)O; ΔE 49.8 ± 0.8 kcal/mol, barrier 63.9 ± 0.9 kcal/mol
3. CC1CN=C(COS(=O)(=O)O)O1; ΔE 4.1 ± 0.8 kcal/mol, barrier 82.8 ± 0.8 kcal/mol
4. C=CCN1C(=O)COS1(=O)=O.O; ΔE 16.9 ± 0.8 kcal/mol, barrier 85.8 ± 0.8 kcal/mol  (loss of water)
5. C=CCN=C=O.COS(=O)(=O)O; ΔE 23.1 ± 0.8 kcal/mol, barrier 94.0 ± 0.8 kcal/mol
# C#CCCC(=O)NC
1. C=C1CC/C(=N/C)O1; ΔE -10.8 ± 0.6 kcal/mol, barrier 79.8 ± 0.7 kcal/mol
2. C#CCC.CN=C=O; ΔE 18.0 ± 0.6 kcal/mol, barrier 86.6 ± 0.6 kcal/mol
# COCCC(=O)NCC1CO1
1. COCCC(=O)NCC(C)=O; ΔE -28.5 ± 0.8 kcal/mol, barrier 62.4 ± 2.1 kcal/mol
2. COCCC(=O)NCCC=O; ΔE -21.6 ± 0.8 kcal/mol, barrier 63.8 ± 2.1 kcal/mol
3. COC/C=C(/O)NCC1CO1; ΔE 26.3 ± 0.8 kcal/mol, barrier 65.2 ± 0.8 kcal/mol  ([1,3] hydrogen shift)
4. CCOC.O=C=NCC1CO1; ΔE 19.5 ± 0.8 kcal/mol, barrier 91.2 ± 0.8 kcal/mol
# CNC(=O)CNC(C)=O
1. C/N=C(/O)CNC(C)=O; ΔE 17.3 ± 0.6 kcal/mol, barrier 48.5 ± 0.6 kcal/mol  ([1,3] hydrogen shift)
2. C/N=C(\O)CNC(C)=O; ΔE 12.5 ± 0.6 kcal/mol, barrier 52.9 ± 0.6 kcal/mol
3. C=C1NCC(O)(NC)O1; ΔE 37.8 ± 0.6 kcal/mol, barrier 60.4 ± 0.6 kcal/mol
4. C.CNC(=O)CN=C=O; ΔE 18.2 ± 0.6 kcal/mol, barrier 88.8 ± 0.6 kcal/mol  (loss of methane)
5. CN=C=O.CNC(C)=O; ΔE 21.5 ± 0.6 kcal/mol, barrier 89.2 ± 0.6 kcal/mol
6. C.CN1C(=O)CNC1=O; ΔE -0.9 ± 0.6 kcal/mol, barrier 100.1 ± 0.6 kcal/mol  (loss of methane)
# CC(=O)CCNC(=O)CB(O)O
1. CC(=O)CC/N=C(/O)CB(O)O; ΔE 18.4 ± 0.8 kcal/mol, barrier 48.1 ± 0.8 kcal/mol  ([1,3] hydrogen shift)
2. C=C(C)O.C=NC(=O)CB(O)O; ΔE 47.3 ± 0.8 kcal/mol, barrier 62.7 ± 0.8 kcal/mol
3. C/C(O)=C/CNC(=O)CB(O)O; ΔE 15.3 ± 0.8 kcal/mol, barrier 78.7 ± 0.8 kcal/mol  ([1,3] hydrogen shift)
4. CC(=O)CCNC(C)=O.O=BO; ΔE 31.5 ± 0.8 kcal/mol, barrier 81.5 ± 0.8 kcal/mol
5. CB(O)O.CC(=O)CCN=C=O; ΔE 27.1 ± 0.8 kcal/mol, barrier 94.3 ± 0.8 kcal/mol
6. C.O=C=CCNC(=O)CB(O)O; ΔE 29.4 ± 0.8 kcal/mol, barrier 99.9 ± 0.8 kcal/mol  (loss of methane)
# CCNC(C)=O
1. CC/N=C(\C)O; ΔE 13.3 ± 0.4 kcal/mol, barrier 45.4 ± 0.4 kcal/mol  ([1,3] hydrogen shift)
2. C=C.CC(=N)O; ΔE 32.8 ± 0.4 kcal/mol, barrier 63.3 ± 0.5 kcal/mol  (loss of ethylene)
3. C=C(O)NCC; ΔE 25.9 ± 0.4 kcal/mol, barrier 66.8 ± 0.4 kcal/mol  ([1,3] hydrogen shift)
4. CCOC(C)=N; ΔE 15.2 ± 0.4 kcal/mol, barrier 72.1 ± 0.4 kcal/mol  ([1,3] shift of a group)
5. C.CCN=C=O; ΔE 15.5 ± 0.4 kcal/mol, barrier 85.9 ± 0.4 kcal/mol  (loss of methane)
6. C=C.CC(N)=O; ΔE 22.2 ± 0.4 kcal/mol, barrier 88.7 ± 0.4 kcal/mol  (loss of ethylene)